[1,3] shift of a group, calculated barrier and reaction energy (gas phase, electronic energies; closed-shell steps only)

barrier, reaction energy in kcal/mol
- C=C(CBr)C(N)=O → NCC(=C=O)CBr: 62.1 ± 0.5, 23.7 ± 0.5
- C/C=C\C=C\OC → C/C=C\C(C)C=O: 58.0 ± 2.0, -16.1 ± 0.3
- C[Si](C)(C)C1C=C(OC(F)(F)F)C1 → C[Si](C)(C)C1(OC(F)(F)F)C=CC1: 60.9 ± 0.9, 3.4 ± 0.9
- CO/C(C)=C(\C)C(C)=S → CC(=O)C(C)(C)C(C)=S: 56.2 ± 2.1, -22.4 ± 0.6
- ON1COCC1=C=S → OC(=S)C1=NCOC1: 34.5 ± 2.1, -66.7 ± 0.6